Calculated reaction energies (gas phase, no zero-point energy; reactants and products apart)

CC(=C=N)CBr.SN1CC1CCl
→ CC(C#N)CBr.SN1CC1CCl: energy change -24.3 ± 0.8 kcal/mol
→ C[C@H](CBr)C(=N)SN1C[C@@H]1CCl: energy change -36.5 ± 0.8 kcal/mol  (addition)
→ C[C@H](CBr)[C@]1(CCl)CN1S.[C-]#[NH+]: energy change -5.0 ± 0.8 kcal/mol

C/C(C(=S)C(C)S)=C(\F)Cl
→ CC1=C([C@H](C)S)S[C@@]1(F)Cl: energy change -1.8 ± 0.7 kcal/mol  (ring closure (ring of 4))
→ C/C(=C(\F)Cl)[C@]1(S)S[C@H]1C: energy change -2.1 ± 0.7 kcal/mol
→ C/C(=C1\S[C@]1(C)S)[C@H](F)Cl: energy change 0.0 ± 0.7 kcal/mol
→ CC(=C=S)C(F)Cl.CC=S: energy change 23.7 ± 0.7 kcal/mol
→ C/C(S)=C(S)\C(C)=C(\F)Cl: energy change -2.8 ± 0.7 kcal/mol  ([1,3] hydrogen shift)
→ C=CS.CC(=C=S)C(F)Cl: energy change 26.5 ± 0.7 kcal/mol

C=CO/C(F)=C/C
→ C#C.CCC(=O)F: energy change 5.0 ± 0.5 kcal/mol  (loss of acetylene)
→ C=C[C-](F)/[O+]=C\C: energy change 43.5 ± 2.1 kcal/mol  ([1,6] hydrogen shift)
→ C/C=C(\F)CC=O: energy change -15.8 ± 0.5 kcal/mol  ([1,3] shift of a group)
→ CC#CF.CC=O: energy change 37.3 ± 0.5 kcal/mol  (loss of acetaldehyde)

CNOC=C=O.Cc1n[nH]oc1=O
→ CNOCC(=O)C1(C)N=NOC1=O: energy change -38.2 ± 0.9 kcal/mol  (addition)
→ C=C1C(=O)ONN1C(C=O)ONC: energy change -10.7 ± 0.9 kcal/mol  (addition)

C/C(O)=C\N.OB1CC=CO1
→ CC(=O)[C@H](N)[C@H]1CCB(O)O1: energy change -37.2 ± 0.8 kcal/mol  (addition)
→ CC(=O)[C@H](N)[C@H]1COB(O)C1: energy change -35.1 ± 0.8 kcal/mol  (addition)
→ CC(=O)[C@H](N)[C@@H]1COB(O)C1: energy change -34.2 ± 0.8 kcal/mol  (addition)
→ C[C@](O)(C=N)[C@@H]1CCB(O)O1: energy change -26.7 ± 0.8 kcal/mol  (addition)
→ C=C(O)[C@H](N)[C@@H]1COB(O)C1: energy change -24.2 ± 0.8 kcal/mol  (addition)
→ C/C(=C\N)OC1CCB(O)O1: energy change -20.8 ± 0.8 kcal/mol  (addition)
→ C/C(O)=C\NC1CCB(O)O1: energy change -23.6 ± 0.8 kcal/mol  (addition)

C[C@]1(Cl)C=C(CO)O[C@@H]1O
→ CC1=C[C@](Cl)(CO)O[C@@H]1O: energy change -3.8 ± 0.7 kcal/mol  ([1,3] shift of a group)
→ C/C(=C/C(=O)CO)C(O)Cl: energy change -0.4 ± 0.7 kcal/mol
→ CC(Cl)(C=O)CC(=O)CO: energy change -5.3 ± 0.7 kcal/mol
→ CC(Cl)(C=O)/C=C(\O)CO: energy change 6.5 ± 0.7 kcal/mol

C=C=CC(=O)C(C)(C)NS
→ C=C1C=C([O-])C(C)(C)N[SH+]1: energy change 18.6 ± 0.8 kcal/mol  (ring closure (ring of 6))
→ C=C/C=C(/[O-])C(C)(C)[NH+]=S: energy change 9.2 ± 2.1 kcal/mol  ([1,6] hydrogen shift)

N[C@H]1C[C@@H](S)S[C@H]1O
→ N[C@@H](CC=S)[C@H](O)S: energy change 19.3 ± 0.6 kcal/mol
→ NC(C=O)CC(S)S: energy change 11.0 ± 0.6 kcal/mol
→ N[C@H]1C=CS[C@H]1O.S: energy change 20.2 ± 0.6 kcal/mol  (loss of hydrogen sulfide)
→ N[C@@H](/C=C/S)[C@H](O)S: energy change 19.5 ± 0.6 kcal/mol